Computed barriers and reaction energies (gas phase, no zero-point energy; reactants and products apart; closed-shell steps only; ±1.2 kJ/mol)

C[SH:3].[CH3:1][F:2] → C[S:3][CH3:1].[FH:2] (exchange): broken C1–F2, S3–H4; formed C1–S3, F2–H4; barrier 282 kJ/mol, ΔE = -54 kJ/mol

S[CH3:3].[CH3:1][F:2] → S[CH2:3][CH3:1].[FH:2] (exchange): broken C1–F2, C3–H4; formed C1–C3, F2–H4; barrier 377 kJ/mol, ΔE = -60 kJ/mol